Isomers by computed energy, kcal/mol (electronic energies, gas phase; best shapes found; ±0.7 kcal/mol)

CC(C)=C1OCNC1F < C=NC(F)C(=O)C(C)C < CC(C)(F)C1=CNCO1 < C=NC(F)C(O)=C(C)C
0.0, 2.2, 3.4, 9.9

C/C=C1/C[C@@H](C)C[C@@H](Cl)C1 < CC/C=C1\C[C@@H](Cl)C[C@H]1C < CC/C=C1/C[C@@H](Cl)C[C@H]1C < CCC[C@@H]1CC(Cl)=C[C@@H]1C < C=C(Cl)C/C(=C\C)CCC < C=C[C@@]1(CCC)C[C@]1(C)Cl
0.0, 6.6, 7.1, 8.1, 23.9, 31.5